Calculated reactions, lowest barriers found (electronic energies, gas phase; reactants and products apart)

Reactions of CC(O)=C=CC(C)Cl
- CC(=O)/C=C\C(C)Cl: barrier 196 ± 2 kJ/mol   reaction energy -101 ± 2 kJ/mol
- C=CC=C=C(C)O.Cl: barrier 224 ± 2 kJ/mol   reaction energy 73 ± 2 kJ/mol
- C/C(O)=C1/[C@H](C)[C@H]1Cl: barrier 250 ± 2 kJ/mol   reaction energy 15 ± 2 kJ/mol
- C#CC(C)O.C=CCl: barrier 272 ± 2 kJ/mol   reaction energy 141 ± 2 kJ/mol
- C#CC(C)=O.CCCl: barrier 352 ± 2 kJ/mol   reaction energy 71 ± 2 kJ/mol
- C=C=C=CC(C)Cl.O: barrier 352 ± 3 kJ/mol   reaction energy 101 ± 2 kJ/mol
- C.CC(Cl)C=C=C=O: barrier 393 ± 3 kJ/mol   reaction energy 68 ± 2 kJ/mol


Reactions of CC1=C(C)[C@H]2C(=O)[C@@H]12
- CC1=CC(=O)C=C1C: barrier 49 ± 8 kJ/mol   reaction energy -218 ± 1 kJ/mol
- CC1=C[C@H]2C(=O)[C@@]12C: barrier 114 ± 1 kJ/mol   reaction energy 3 ± 1 kJ/mol
- CC1=C(C)C=C1.[C-]#[O+]: barrier 116 ± 1 kJ/mol   reaction energy 56 ± 1 kJ/mol
- CC1=CC(=C=O)C1C: barrier 213 ± 1 kJ/mol   reaction energy -78 ± 2 kJ/mol


Reactions of CC(C)(C)CC(=[OH+])O[B-](F)(F)F
- CC(C)(C)CC(O)(F)OB(F)F: barrier 156 ± 4 kJ/mol   reaction energy 104 ± 4 kJ/mol
- CC(C)(C)/C=C(/O)OB(F)F.F: barrier 346 ± 4 kJ/mol   reaction energy 215 ± 4 kJ/mol
- CC(C)(C)C=C=O.FB(F)F.O: barrier 374 ± 4 kJ/mol   reaction energy 222 ± 4 kJ/mol


Reactions of C1=C[C@@H]2S[C@H]12.N/C=C(\F)NO
- N[C@H]1S[C@@H]2C=C[C@@H]2[C@]1(F)NO: barrier 103 ± 4 kJ/mol   reaction energy -238 ± 3 kJ/mol